Calculated reaction path (electronic energies, gas phase; ±0.5 kcal/mol)

C#CCCOCC(=O)OC → COC1(O)C=C=CCOC1

Reactant (Å):
C -1.178 -1.195 0.803
O 0.156 -1.308 1.239
C 1.021 -1.900 0.291
C -1.457 0.102 0.063
O -1.923 0.167 -1.049
O -1.136 1.159 0.806
C -1.283 2.420 0.144
C 1.259 -1.069 -0.968
C 1.824 0.248 -0.685
C 2.298 1.328 -0.440
H -1.805 -1.214 1.693
H -1.460 -2.020 0.146
H 0.628 -2.878 -0.009
H 1.961 -2.048 0.818
H -1.031 3.168 0.887
H -0.602 2.472 -0.700
H -2.305 2.548 -0.204
H 1.946 -1.627 -1.607
H 0.331 -0.957 -1.531
H 2.718 2.277 -0.219

Transition state (Å), 60 kcal/mol above it:
C -0.420 -0.750 1.273
O 0.691 -1.616 1.139
C 0.928 -2.204 -0.127
C -0.557 0.352 0.211
O -0.895 -0.043 -0.966
O -1.178 1.446 0.728
C -1.572 2.405 -0.248
C 1.377 -1.157 -1.157
C 1.764 0.029 -0.563
C 1.299 0.942 0.168
H -0.323 -0.302 2.259
H -1.356 -1.318 1.218
H 0.018 -2.689 -0.503
H 1.684 -2.967 0.046
H -2.007 3.229 0.306
H -0.701 2.745 -0.811
H -2.298 1.979 -0.937
H 1.766 -1.490 -2.110
H 0.182 -0.580 -1.360
H 1.565 1.665 0.913

Product (Å), at 20 kcal/mol:
C -0.728 -0.957 0.496
O 0.434 -1.413 1.174
C 1.247 -2.285 0.412
C -0.593 0.468 -0.095
O -1.586 0.654 -1.085
O -0.855 1.341 0.957
C -0.972 2.708 0.595
C 1.563 -1.713 -0.959
C 1.425 -0.411 -1.049
C 0.832 0.670 -0.598
H -1.539 -0.924 1.220
H -1.001 -1.638 -0.311
H 0.727 -3.237 0.251
H 2.131 -2.476 1.018
H -1.011 3.261 1.529
H -0.112 3.052 0.016
H -1.876 2.881 0.019
H 1.715 -2.374 -1.802
H -1.188 0.474 -1.938
H 1.352 1.591 -0.373

Bond lengths, start to saddle to product (Å; atoms in order): C8–H19 1.09, 1.34, 3.65; C4–C10 3.98, 1.95, 1.52; O5–H19 2.56, 1.27, 0.96


COCCN.[N-]=[N+]=[N-] → C[O-].[N-]=[N+]=NCCN (substitution at carbon)

Reactant (Å):
C -0.404 0.049 -0.252
O -0.009 -0.325 1.059
C 0.608 -1.598 1.059
C -0.973 1.442 -0.171
N -2.139 1.452 0.720
H 0.441 0.026 -0.945
H -1.174 -0.646 -0.611
H -0.104 -2.369 0.737
H 0.914 -1.805 2.083
H 1.478 -1.623 0.394
H -1.279 1.750 -1.171
H -0.174 2.114 0.158
H -1.855 1.011 1.587
H -2.394 2.402 0.949
N 1.994 0.104 -2.759
N 2.525 -0.705 -2.076
N 3.042 -1.514 -1.381

Transition state (Å), 43 kcal/mol above it:
C 0.196 0.073 -0.564
O 0.165 0.103 1.506
C 0.682 -1.109 1.886
C -0.476 1.418 -0.543
N -1.793 1.291 0.087
H 1.257 -0.005 -0.401
H -0.409 -0.809 -0.445
H 0.106 -1.977 1.503
H 0.706 -1.223 2.984
H 1.724 -1.273 1.540
H -0.601 1.779 -1.562
H 0.185 2.102 -0.003
H -1.593 0.902 1.006
H -2.190 2.213 0.220
N 0.374 -0.163 -2.428
N 0.851 -1.250 -2.618
N 1.311 -2.302 -2.790

Product (Å), at 27 kcal/mol:
C 0.103 -0.064 -1.164
O 0.461 0.271 1.891
C 0.293 -0.979 2.405
C -0.657 1.224 -0.947
N -1.527 1.018 0.200
H 0.685 -0.265 -0.260
H -0.598 -0.883 -1.343
H -0.572 -1.538 1.970
H 0.112 -1.001 3.506
H 1.168 -1.654 2.253
H -1.240 1.463 -1.842
H 0.084 2.025 -0.811
H -0.885 0.763 0.997
H -1.978 1.892 0.440
N 0.985 0.091 -2.356
N 1.686 -0.875 -2.612
N 2.377 -1.719 -2.949

Bond lengths, start to saddle to product (Å; atoms in order): C1–O2 1.42, 2.07, 3.10; C1–N15 3.47, 1.89, 1.49